Partners for CC#C/C=C\C#N: lowest computed barriers found (gas phase, electronic energies; relative to separate molecules; closed-shell steps only; machine-learned potential, ±0.6 kcal/mol)

| partner | products | barrier (kcal/mol) | reaction energy (kcal/mol) |
|---|---|---|---|
| silane | CC=C=CC([SiH3])C#N | 41 | -25 |
| hydrogen sulfide | CC(S)=C=CCC#N | 42 | -16 |
| hydrogen chloride | CC=C=CC(Cl)C#N | 42 | -7 |
| hydrazine | CC#C/C=C\C(=N)NN | 53 | -17 |
| dimethylamine | CC(=[C-]\[NH+](C)C)/C=C\C#N | 54 | 17 |